Calculated barriers (gas phase, electronic energies; relative to separate molecules; machine-learned potential)

Reactions of CCOC(=S)Br.NOCC(=O)O
- CCOC(S)(Br)OC(=O)CON: Ea = 113 ± 4 kJ/mol  (addition)
- CCOC(S)(Br)O/C(O)=C/ON: Ea = 199 ± 4 kJ/mol  (addition)


Reactions of C=C(C)O.C=COC
- COC(C)CC(C)=O: Ea = 107 ± 1 kJ/mol  (addition)
- COCCCC(C)=O: Ea = 142 ± 1 kJ/mol  (addition)
- C=C(O)CC(C)OC: Ea = 170 ± 1 kJ/mol  (addition)
- C=C(C)OC(C)OC: Ea = 171 ± 1 kJ/mol  (addition)


Reactions of CON=C=C=NOC
- C=O.CO/N=C\C#N: Ea = 88 ± 2 kJ/mol  (loss of formaldehyde)


Reactions of C/C=C/B(O)O.c1ccncc1
- C[C@H]1[C@H](B(O)O)[C@@H]2C=C[C@H]1N=C2: Ea = 123 ± 4 kJ/mol  ([4+2] cycloaddition)